Computed reactions and barriers (electronic energies, gas phase; ±1.1 kcal/mol)

reactant: COP(=O)(O[CH2:1]c1ccc([N+](=O)[O-])cc1)[O-:2]
product: COP(=O)(O[CH:1]=C1C=CC(=[N+]([O-])[O-])C=C1)[OH:2]
bonds: broken C1–H3; formed O2–H3
reaction energy: 24.7 kcal/mol
barrier: 29.9 kcal/mol

reactant: COP(=O)([O-])OCc1cc[c:1]([N+:2]([O-])=[O:3])cc1
product: COP(=O)([O-])OCc1cc[c:1]([O:3][N:2]=O)cc1
bonds: broken C1–N2; formed C1–O3
reaction energy: 6.5 kcal/mol
barrier: 69.0 kcal/mol